Hydrogen shift, calculated (electronic energies, gas phase; closed-shell steps only; from a machine-learned potential)

(reaction energy, barrier; kcal/mol)
C/C=C1/N=CC(CN)=N1 | C=Cc1ncc(CN)[nH]1 | -10.2 ± 0.6 | 47.4 ± 0.6
COC1=C(C)OCC1C | COC1=C(C)[OH+]C[C-]1C | 75.6 ± 0.4 | 83.8 ± 0.5
C[C@@H]1C[C@@H]2CN[C@H]1N2 | C[C-]1C[C@@H]2CN[C@H]1[NH2+]2 | 71.9 ± 0.6 | 76.5 ± 0.6
C[C@@H]1[C@@H]2C[C@@H](N2)O[C@]1(C)S | C[C@@H]1[C@@H]2[CH-][C@@H]([NH2+]2)O[C@]1(C)S | 62.6 ± 0.7 | 76.7 ± 0.7
Nc1ccc(-c2cncs2)cc1 | N=C1C=CC(c2cncs2)=CC1 | 27.9 ± 0.8 | 81.6 ± 0.8
S=C1CN2CC1NCN2 | S=C1CN2[CH-]C1NC[NH2+]2 | 63.2 ± 0.6 | 68.1 ± 0.6